Partners for N#C/C=C\C1CCC1: lowest computed barriers found (gas phase, no zero-point energy; relative to separate molecules; closed-shell steps only; ±3 kJ/mol)

| partner | products | barrier (kJ/mol) | reaction energy (kJ/mol) |
|---|---|---|---|
| hydrogen cyanide | C1=CC(C2CCC2)N=CN=1 | 196 | +137 |
| methylamine | CNC(CC#N)C1CCC1 | 164 | -78 |
| methyl vinyl ether | CO/C=C/C(C=C=N)C1CCC1 | 253 | +24 |
| furan | C1=C[C@H](C2CCC2)[C@H]2OC=C[C@H]2N=1 | 169 | +125 |
| 2-methoxybutadiene | COC1=CCN=C(/C=C\C2CCC2)C1 | 138 | -80 |
| methanol | COC(CC#N)C1CCC1 | 186 | -67 |